Calculated barriers for different R in [R]C1CN1 with methylborane (gas phase, electronic energies; reactants and products apart; lowest routes found; ±0.4 kcal/mol)

R = trifluoromethyl: BC.FC(F)(F)C1CN1 → CB[C@H]1N[C@@H]1C(F)(F)F.[H][H]

barrier, reaction energy (kcal/mol)
chloro: 22.1, -2.1
mercapto: 22.6, -2.9
bromo: 21.5, -2.2
aminomethyl: 20.6, -3.3
trifluoromethyl: 22.0, -2.5